Easiest reactions found, calculated (gas phase, no zero-point energy; reactants and products apart; closed-shell steps only)

**C=[O+][O-].O=C(O)CCF**
* OC1(CCF)OCOO1, activation energy 1 ± 3 kJ/mol, energy change -172 ± 3 kJ/mol  ([3+2] cycloaddition)
* C=O.O=C(CCF)[OH+][O-], activation energy 112 ± 3 kJ/mol, energy change 125 ± 3 kJ/mol  (substitution at oxygen)


**CCC1=C(OC#N)N1C**
* CC/C([C]OC#N)=N/C, activation energy 63 ± 3 kJ/mol, energy change -7 ± 3 kJ/mol  (ring opening)


**C=C(SC#CC)C(F)(S)CC**
* C=C1S[C][C@@H](C)S[C@@]1(F)CC, activation energy 175 ± 3 kJ/mol, energy change 45 ± 3 kJ/mol
* C=C(SC#CC)C(=S)CC.F, activation energy 185 ± 3 kJ/mol, energy change 35 ± 3 kJ/mol  (loss of hydrogen fluoride)
* C=C(SC#CC)/C(S)=C/C.F, activation energy 244 ± 3 kJ/mol, energy change 41 ± 3 kJ/mol  (loss of hydrogen fluoride)
* C=C1S[C][C@@H](C)[C@@H](C)[C@]1(F)S, activation energy 274 ± 3 kJ/mol, energy change 43 ± 3 kJ/mol
* C=C1S[C][C@@H](C)CC[C@]1(F)S, activation energy 287 ± 3 kJ/mol, energy change 66 ± 3 kJ/mol
* C=C(SC#CC)C(F)=S.CC, activation energy 337 ± 3 kJ/mol, energy change 74 ± 3 kJ/mol  (loss of ethane)


**C=COC.O=C(O)CF**
* COC(C)OC(=O)CF, activation energy 94 ± 3 kJ/mol, energy change -82 ± 3 kJ/mol  (addition)
* COC(C)O/C(O)=C/F, activation energy 172 ± 3 kJ/mol, energy change 35 ± 3 kJ/mol  (addition)
* COC(O)CC(=O)CF, activation energy 176 ± 3 kJ/mol, energy change -54 ± 3 kJ/mol
* COCCO/C(O)=C/F, activation energy 233 ± 3 kJ/mol, energy change 70 ± 3 kJ/mol  (addition)
* COCCOC(=O)CF, activation energy 243 ± 3 kJ/mol, energy change -43 ± 3 kJ/mol  (addition)
* COCCO/C(O)=C\F, activation energy 251 ± 3 kJ/mol, energy change 77 ± 3 kJ/mol  (addition)
* CO/C=C\C(=O)CF.O, activation energy 309 ± 3 kJ/mol, energy change 27 ± 3 kJ/mol


**C#N.CF**
* C=NCF, activation energy 311 ± 8 kJ/mol, energy change -28 ± 1 kJ/mol  (addition)
* C/N=C\F, activation energy 319 ± 1 kJ/mol, energy change -51 ± 1 kJ/mol
* N=CCF, activation energy 329 ± 2 kJ/mol, energy change -38 ± 1 kJ/mol  (addition)
* CC#N.F, activation energy 333 ± 1 kJ/mol, energy change -91 ± 1 kJ/mol


**C=C/C=C/OC.C=CCF**
* CO[C@@H]1C=CC[C@H](CF)C1, activation energy 95 ± 3 kJ/mol, energy change -171 ± 3 kJ/mol  ([4+2] cycloaddition)
* CO[C@@H]1C=CCC[C@H]1CF, activation energy 96 ± 3 kJ/mol, energy change -167 ± 3 kJ/mol  ([4+2] cycloaddition)
* C=C=CC(CCCF)OC, activation energy 195 ± 3 kJ/mol, energy change -39 ± 3 kJ/mol  (addition)
* C=C[C@@H](F)[C@@H](C)/C=C/OC, activation energy 209 ± 9 kJ/mol, energy change -100 ± 3 kJ/mol  (addition)


**Br.COc1ccc(CF)cc1**
* COC1(Br)C=CC(CF)=CC1, activation energy 121 ± 3 kJ/mol, energy change 50 ± 4 kJ/mol  (addition)
* COC1=CC=C(CF)C(Br)C1, activation energy 145 ± 3 kJ/mol, energy change 37 ± 3 kJ/mol  (addition)
* COC1=C[C@@H](Br)[C@H](CF)C=C1, activation energy 151 ± 4 kJ/mol, energy change 38 ± 3 kJ/mol  (addition)
* CO[C@H]1C=C[C@@](Br)(CF)C=C1, activation energy 181 ± 4 kJ/mol, energy change 76 ± 3 kJ/mol  (addition)
* COC1=CCC(Br)(CF)C=C1, activation energy 185 ± 3 kJ/mol, energy change 41 ± 3 kJ/mol  (addition)
* CO[C@@H]1C=CC(CF)=C[C@H]1Br, activation energy 214 ± 3 kJ/mol, energy change 72 ± 3 kJ/mol  (addition)


**C#CCC(=O)OC(C)=O.CC(=O)O**
* C#CCC(=O)OC(C)(O)OC(=C)O, activation energy 176 ± 2 kJ/mol, energy change 90 ± 2 kJ/mol  (addition)
* C=C(CC(=O)OC(C)=O)OC(C)=O, activation energy 223 ± 2 kJ/mol, energy change -117 ± 2 kJ/mol  (addition)